Isomers, calculated energies in kJ/mol (gas phase, electronic energies; best shapes found; from a machine-learned potential)

C/C=N/[C@@]1(F)CC[C@H]1F  0
C/C=N/C1(C(F)F)CC1  18 ± 3
C/C=N/C(=C/F)CCF  22 ± 3
C=CNC1(C(F)F)CC1  34 ± 3

C#CCC(COC)N=C=O  0
C#C[C@@H]1C(=O)N[C@H]1COC  35 ± 3
C#CC(=C=O)C(N)COC  98 ± 3
C#C[C@@H]1C(O)=N[C@H]1COC  101 ± 3
C#C[C@H]1[C@H](COC)N1C=O  131 ± 3

C[C@@H]1CCOC(=O)[C@@H]1NN  0
NNCC1CCOC(=O)C1  15 ± 3
NN[C@@H]1[C@H]2CCO[C@]1(O)C2  125 ± 3
N[NH2+][CH-]C1CCOC(=O)C1  257 ± 3

CC#C/C=C(/C)CBr  0
C=C(Br)CC=C=CC  38 ± 2
C=C=C=CC(C)(C)Br  52 ± 2
CC#C[C@@H]1C[C@]1(C)Br  53 ± 2
C=C=C=CCC(C)Br  61 ± 2

CC(=O)CC1CC(=O)N1  0
C=C(O)CC1CC(=O)N1  49 ± 3
CC(=O)CC1CC(O)=N1  67 ± 3
CC(=O)CC(N)C=C=O  76 ± 3
CC(=O)CC1CN1C=O  94 ± 3

C/C(=[O+]\C(C)(C)C)C(C)C  0
CC(C)C/C=[O+]/C(C)(C)C  29 ± 2
CC(C)C1C[O+]1C(C)(C)C  111 ± 2
C[CH+]C(C)COC(C)(C)C  157 ± 2

CC(C#N)N=C=O  0
N#CC1CC(=O)N1  31 ± 2
N#CC(=N)CC=O  78 ± 2
N#CC1CC(O)=N1  90 ± 2
N#CC(N)C=C=O  96 ± 2
N#CC1C=C(O)N1  157 ± 2
N=C1C2CC(=O)N12  215 ± 2

O=C1N[C@@H](F)[C@@H](F)[C@H]1F  0
O=C1N[C@@H](C(F)F)[C@H]1F  53 ± 3
OC1=N[C@@H](C(F)F)[C@H]1F  116 ± 3
NC(C(F)=C=O)C(F)F  163 ± 3
OC1=C(F)C(C(F)F)N1  188 ± 3

C=CN=C=C1[SiH2]C(=O)S1  0
O=C1[SiH2]C/C=N\C#CS1  15 ± 3
O=C1[SiH2]C#C/N=C\CS1  19 ± 3
C=CN=C=C(S)[SiH]=C=O  88 ± 3
C=C=NC#C[SiH2]C(=O)S  90 ± 3
O=C1[SiH2]C#C/N=C/CS1  144 ± 3

COC(=O)[C@@H]1C(=O)N[C@H]1c1ccco1  0
CO/C([O-])=C/C(=O)/[NH+]=C\c1ccco1  58 ± 4
COC(=O)[C@@H]1C(O)=N[C@H]1c1ccco1  70 ± 4